Substitution at carbon: 4 computed examples (electronic energies, gas phase; relative to the pair in contact; products in contact; closed-shell steps only; ±0.8 kcal/mol)

reaction energy in kcal/mol
C/C=C/Br.C=[N+]([O-])[O-] → C/C=C/C[N+](=O)[O-].[Br-]: -45.6
C/C=C/Br.C=[N+]([O-])[O-] → C=[N+]([O-])O/C=C\C.[Br-]: -14.2
C#CC/C=C\C#N.C=[N+]([O-])[O-] → N#C/C=C\CC[N+](=O)[O-].[C-]#C: 13.9
C#CC/C=C\C#N.C=[N+]([O-])[O-] → C#CCC[N+](=O)[O-].[CH-]=CC#N: 30.3